Lowest calculated barriers found (gas phase, no zero-point energy; ±0.7 kcal/mol)

Reactant: O=C(Br)/N=C1\C=CSCN1
Product: O=C=NC1=CC(Br)SCN1
Barrier: 19.6 kcal/mol
Reaction energy: 2.8 kcal/mol